Calculated reactions, lowest barriers found (gas phase, electronic energies; products apart; closed-shell steps only)

**C[C@H]1C[C@H](C)C(C(Cl)Cl)=N1**
1. C[C@H]1C[C@H](C)C(=C(Cl)Cl)N1; Ea = 63.6 ± 0.7 kcal/mol   ΔE = 2.7 ± 0.7 kcal/mol  ([1,3] hydrogen shift)
2. CC1=N/C(=C\Cl)C(C)C1.Cl; Ea = 65.6 ± 0.7 kcal/mol   ΔE = 10.1 ± 0.7 kcal/mol  (loss of hydrogen chloride)
3. C.CC1=C(C(Cl)Cl)N=CC1; Ea = 77.4 ± 0.7 kcal/mol   ΔE = 19.2 ± 0.7 kcal/mol  (loss of methane)
4. C[C@H]1C[C@H](C)[C@H](Cl)C(Cl)=N1; Ea = 81.0 ± 0.8 kcal/mol   ΔE = -4.5 ± 0.7 kcal/mol
5. C.CC1=NC(C(Cl)Cl)=CC1; Ea = 81.3 ± 0.7 kcal/mol   ΔE = 15.9 ± 0.7 kcal/mol  (loss of methane)
6. C/C=N/C(=C(C)C)C(Cl)Cl; Ea = 93.2 ± 0.7 kcal/mol   ΔE = 19.1 ± 0.7 kcal/mol
7. C/C=N\C(=C(C)C)C(Cl)Cl; Ea = 93.4 ± 0.7 kcal/mol   ΔE = 20.0 ± 0.7 kcal/mol

* * *

**C[C@H]1C=C(F)[C@@H](O)N1C**
1. CNC(C)/C=C(/F)C=O; Ea = 38.3 ± 0.6 kcal/mol   ΔE = 9.4 ± 0.6 kcal/mol
2. C[C@H]1C=C[C@@](O)(F)N1C; Ea = 74.0 ± 0.6 kcal/mol   ΔE = -11.2 ± 0.6 kcal/mol
3. C/C=C/C(F)/C(O)=N/C; Ea = 79.0 ± 0.7 kcal/mol   ΔE = 1.9 ± 0.6 kcal/mol
4. CC(/C=C/F)N(C)C=O; Ea = 95.6 ± 0.6 kcal/mol   ΔE = -4.9 ± 0.6 kcal/mol

* * *

**C=N[C@H](O)CC[C@@H](C)S**
1. C=N.CC(S)CCC=O; Ea = 46.4 ± 0.6 kcal/mol   ΔE = 14.6 ± 0.6 kcal/mol
2. C=NC(O)CC.CC=S; Ea = 89.5 ± 0.6 kcal/mol   ΔE = 21.8 ± 0.6 kcal/mol
3. C.C=NC(O)CCC=S; Ea = 92.0 ± 2.1 kcal/mol   ΔE = 19.4 ± 0.6 kcal/mol  (loss of methane)

* * *

**NC1(O)CC1**
1. N.O=C1CC1; Ea = 45.7 ± 0.4 kcal/mol   ΔE = 22.4 ± 0.3 kcal/mol  (loss of ammonia)
2. CCC(N)=O; Ea = 45.9 ± 0.4 kcal/mol   ΔE = -36.4 ± 0.4 kcal/mol
3. CCC(=N)O; Ea = 54.6 ± 0.4 kcal/mol   ΔE = -25.1 ± 0.3 kcal/mol
4. N=C1CC1.O; Ea = 66.1 ± 0.3 kcal/mol   ΔE = 24.1 ± 0.3 kcal/mol  (loss of water)
5. NC1=CC1.O; Ea = 75.0 ± 0.3 kcal/mol   ΔE = 37.2 ± 0.4 kcal/mol  (loss of water)
6. [NH3+]C1(O)[CH-]C1; Ea = 77.4 ± 0.3 kcal/mol   ΔE = 72.5 ± 0.3 kcal/mol  ([1,3] hydrogen shift)